Calculated relative energies of isomers, kJ/mol (gas phase, no zero-point energy; best shapes found; from a machine-learned potential)

isomer,energy
O=NC(Br)(Br)/C=N/O,0
O=NCC(Br)(Br)N=O,55 ± 2
O=[N+]=CC(Br)(Br)N[O-],105 ± 9

isomer,energy
CC(=O)OCOCCO,0
CC(=O)OOCCCO,223 ± 2
C=C(O)OOCCCO,325 ± 2

isomer,energy
C=CCC1CCC(=N)N1,0
CCC1CCCN=C=N1,80 ± 3
C1CNC2=NC(C1)CC2,83 ± 3
C1=C2NCCCC(C1)N2,94 ± 3

isomer,energy
C[C@H]1C[C@H]2CC[C@@H]1O[C@H]2PS,0
CC[C@@H]1OC(PS)=CC[C@@H]1C,23 ± 3
C=C[C@@H](C)C[C@@H](C)C(=O)PS,66 ± 3
CC[C@@H]1OC(=[PH]=S)CC[C@@H]1C,66 ± 3
CC/C=C(/C)C/C=C(\O)PS,80 ± 3
CC[C@H](O)[C@@H](C)CC=C=PS,124 ± 3

isomer,energy
C=C1C[C@H]2CC[C@@H]1P2C,0
C#C[C@@H]1CC[C@H](C)P1C,102 ± 3
C=C=CCCC(C)P=C,198 ± 3
C[C@H]1CC[C@H]2C3=CP312C,253 ± 3

isomer,energy
OC1=C(S)CCC1=S,0
CCC(=S)C(O)=C=S,127 ± 2
OC(C(=S)S)=C1CC1,171 ± 2
OC(=C=S)C1(S)CC1,217 ± 2
OC1=[C-][SH+]SC12CC2,340 ± 2
OC(C#[S+])C1([S-])CC1,383 ± 9

isomer,energy
C[C@@H](N)[C@@H](C)CS,0
CC(CS)CCN,9 ± 2
C[C-](CS)C(C)[NH3+],270 ± 2

isomer,energy
CC1=CC(=O)OC1C,0
CC1=CC(=O)C(C)O1,40 ± 1
CC(=O)/C(C)=C\C=O,103 ± 1
C=C(C=C=O)C(C)O,154 ± 1
C=CC(C)(O)C=C=O,166 ± 1
C[C@@H]1O[C@@]1(C)C=C=O,198 ± 1

isomer,energy
C/C=C/[SiH2]/C=C(/C=O)OC,0
COC1=CO[C@@H](C)[C@@H]2[SiH2][C@H]12,63 ± 3
C=C[C@@H]1[SiH2][C@@H]1[C@H](C=O)OC,104 ± 3

isomer,energy
C=NC(N)C(=N)SC(=C)C=O,0
C#C[C@@H](O)NC(=S)[C@H](N)N=C,55 ± 3
C=NC(N)C(=N)SC=C=CO,92 ± 3